Computed reactions, easiest found (gas phase, no zero-point energy; products apart; closed-shell steps only; machine-learned potential, ±0.6 kcal/mol)

reaction, barrier, reaction energy (kcal/mol)
C=COC(C)CON>>C/C=C/ON.CC=O,48,4
C=COC(C)CON>>C/C=C\ON.CC=O,49,4
C=COC(C)CON>>C=CCON.CC=O,50,9
C=COC(C)CON>>C=COC(C)C=O.N,75,-33
C=COC(C)CON>>C#C.CC(O)CON,80,33